Computed reactions, easiest found (electronic energies, gas phase)

C1O[C@@H]2SC[C@H]2O1

| product | barrier (kJ/mol) | reaction energy (kJ/mol) | kind |
|---|---|---|---|
| SCC1=COCO1 | 129 ± 9 | -112 ± 2 |  |

---

C=C(/C=C\O)CC

| product | barrier (kJ/mol) | reaction energy (kJ/mol) | kind |
|---|---|---|---|
| CC/C(C)=C/C=O | 98 ± 1 | -36 ± 1 | [1,5] hydrogen shift |
| CC[C@@H]1C[C@H]1C=O | 262 ± 2 | -4 ± 1 |  |
| CC1(/C=C\O)CC1 | 327 ± 8 | +34 ± 1 |  |

---

CC1=CN2OC(O)=C(C)C12

| product | barrier (kJ/mol) | reaction energy (kJ/mol) | kind |
|---|---|---|---|
| C[C@]1(C(=O)O)[C@H]2N=C[C@]21C | 56 ± 3 | -134 ± 3 | [3,3] sigmatropic shift |